Easiest reactions found, calculated (electronic energies, gas phase; reactants and products apart; closed-shell steps only; ±0.6 kcal/mol)

Reactions of OCN=C=CNCO
* C=O.N#CCNCO, barrier 26.8 kcal/mol; ΔE = -8.5 kcal/mol  (loss of formaldehyde)
* O/C=[NH+]/C=C/[N-]CO, barrier 37.0 kcal/mol; ΔE = 13.4 kcal/mol  ([1,4] hydrogen shift)
* C=O.N=C/C=N/CO, barrier 43.2 kcal/mol; ΔE = 3.3 kcal/mol  (loss of formaldehyde)
* C=O.NC=C=NCO, barrier 46.8 kcal/mol; ΔE = 20.1 kcal/mol  (loss of formaldehyde)
* C=O.N=C/C=N\CO, barrier 48.2 kcal/mol; ΔE = 7.6 kcal/mol  (loss of formaldehyde)
* C=O.N=C=CNCO, barrier 53.1 kcal/mol; ΔE = 19.6 kcal/mol  (loss of formaldehyde)
Reactions of C=C(C)C(=O)CC(C)(F)C#N
* CC1=C(CC(C)(F)C#N)OC1, barrier 57.0 kcal/mol; ΔE = 25.1 kcal/mol  (ring closure (ring of 4))
* C=C(C)C(=O)/C=C(/C)C#N.F, barrier 63.8 kcal/mol; ΔE = 10.7 kcal/mol  (loss of hydrogen fluoride)
* C=C(C#N)CC(=O)C(=C)C.F, barrier 65.2 kcal/mol; ΔE = 11.6 kcal/mol  (loss of hydrogen fluoride)
* CC1(C)C(=O)[C@H]1[C@](C)(F)C#N, barrier 69.9 kcal/mol; ΔE = 25.9 kcal/mol
* CC1=C2CC(C)(F)C(=NC1)O2, barrier 73.3 kcal/mol; ΔE = 55.4 kcal/mol
* C=C(C)C(=O)/C=C(/C)F.[C-]#[NH+], barrier 87.5 kcal/mol; ΔE = 40.3 kcal/mol
Reactions of NCN(CO)C(=O)C=O
* C=O.NC/N=C(/O)C=O, barrier 33.9 kcal/mol; ΔE = 33.5 kcal/mol  (loss of formaldehyde)
* O=C1C(O)NCN1CO, barrier 36.0 kcal/mol; ΔE = -8.2 kcal/mol
* C=N.O=CC(=O)NCO, barrier 49.6 kcal/mol; ΔE = 17.9 kcal/mol
* C=O.NCNC(=O)C=O, barrier 62.7 kcal/mol; ΔE = 15.4 kcal/mol  (loss of formaldehyde)
* O=CC1(O)NCN1CO, barrier 65.0 kcal/mol; ΔE = 24.0 kcal/mol
* NCN1COC1(O)C=O, barrier 68.5 kcal/mol; ΔE = 28.7 kcal/mol
Reactions of NC(N)=COC(N)N
* N=CN.NC(N)C=O, barrier 34.1 kcal/mol; ΔE = 7.8 kcal/mol
* N.N=COC=C(N)N, barrier 56.4 kcal/mol; ΔE = 10.9 kcal/mol  (loss of ammonia)
* N=C(N)COC(N)N, barrier 59.1 kcal/mol; ΔE = -7.5 kcal/mol  ([1,3] hydrogen shift)
* [NH-]/C([NH3+])=C/OC(N)N, barrier 60.6 kcal/mol; ΔE = 40.2 kcal/mol  ([1,3] hydrogen shift)
Reactions of BC1(N(C)N)CC1
* C/[N+](N)=C1\[BH2-]CC1, barrier 5.3 kcal/mol; ΔE = -3.1 kcal/mol  ([1,2] shift of a group)
* [BH2-]=C1CC[NH2+]N1C, barrier 51.1 kcal/mol; ΔE = 15.6 kcal/mol  ([1,3] shift of a group)
* B/C(=C\C)N(C)N, barrier 54.8 kcal/mol; ΔE = -7.2 kcal/mol
Reactions of C=C1NC[C@H](C)[C@H]1C
* CC1=NC[C@H](C)[C@H]1C, barrier 64.7 kcal/mol; ΔE = -7.4 kcal/mol  ([1,3] hydrogen shift)
* [CH-]=C1[NH2+]C[C@H](C)[C@H]1C, barrier 79.5 kcal/mol; ΔE = 68.0 kcal/mol  ([1,3] hydrogen shift)
* C=C1[NH2+]CC(C)[C-]1C, barrier 81.2 kcal/mol; ΔE = 56.5 kcal/mol  (hydrogen shift)
* CC1=[NH+][CH-][C@H](C)[C@H]1C, barrier 81.3 kcal/mol; ΔE = 32.4 kcal/mol  ([1,4] hydrogen shift)
* C=C1[NH2+]C[C-](C)C1C, barrier 83.7 kcal/mol; ΔE = 78.6 kcal/mol  (hydrogen shift)
Reactions of C=NC(=S)OC.N#CCC(N)O
* CO/C(S)=N/COC(N)CC#N, barrier 11.3 kcal/mol; ΔE = -12.9 kcal/mol  (addition)
* COC1=NCC(CC(N)O)=NS1, barrier 29.1 kcal/mol; ΔE = -18.0 kcal/mol  ([4+2] cycloaddition)
* COC(=S)NCN=C=CC(N)O, barrier 34.3 kcal/mol; ΔE = -2.1 kcal/mol  (addition)
Reactions of CCB1CNC(S)C1
* CCB1C[NH2+]C([S-])C1, barrier 30.1 kcal/mol; ΔE = 18.5 kcal/mol  ([1,3] hydrogen shift)
* CC[B-]1=CC(S)[NH2+]C1, barrier 54.0 kcal/mol; ΔE = 25.5 kcal/mol  (hydrogen shift)